Computed reactions, easiest found (gas phase, no zero-point energy; relative to separate molecules; products apart, ions in contact)

Start: C[Si@H](O)N[C@@H](F)[Si](C)(C)N

| product | barrier (eV) | reaction energy (eV) |
|---|---|---|
| C[SiH](O)F.C[Si](C)(N)C=N | 0.94 ± 0.03 | -0.24 ± 0.03 |
| C.C[Si](C)(N)C(F)N[SiH]=O | 2.82 ± 0.03 | 1.66 ± 0.03 |
| C[SiH](O)NCF.C[Si](C)=N | 3.69 ± 0.03 | 2.05 ± 0.03 |


Start: COC/C(=C/S)C(C)=C=S

| product | barrier (eV) | reaction energy (eV) |
|---|---|---|
| COC/C(C=S)=C(\C)C=S | 0.92 ± 0.03 | 0.01 ± 0.03 |
| COC[C@]1(C=S)C(=S)[C@@H]1C | 1.53 ± 0.03 | 0.65 ± 0.03 |
| COCC1(C=S)C(C)=C1S | 1.66 ± 0.03 | 1.03 ± 0.03 |


Start: SCC1CO1.[CH2-][S+](C)C

| product | barrier (eV) | reaction energy (eV) |
|---|---|---|
| C[S+](C)C.[S-]CC1CO1 | 0.03 ± 0.03 | -0.62 ± 0.03 |


Start: C=C1OC(C(=C)C)COC1=O

| product | barrier (eV) | reaction energy (eV) |
|---|---|---|
| C/C1=C/COC(=O)C(=O)CC1 | 1.54 ± 0.02 | -0.40 ± 0.02 |
| C=C(C)/C=C/OC(=O)C(C)=O | 2.53 ± 0.02 | -0.21 ± 0.02 |
| C=C1C[C@]2(C)O[C@H]1COC2=O | 2.91 ± 0.09 | -0.72 ± 0.02 |
| C=C(C)/C=C/OC(=O)C(=C)O | 3.38 ± 0.02 | -0.07 ± 0.02 |
| C=C(C)C(=C)OC(=C)C(=O)O | 3.55 ± 0.02 | 0.08 ± 0.02 |